Computed reactions and their energies (gas phase, no zero-point energy; relative to separate molecules; products apart, ions in contact; closed-shell steps only)

reaction, reaction energy (kcal/mol)
C/C(N)=C\C(=S)Cl >> CC1(N)C=C(Cl)S1  13.5 ± 0.5
C/C(N)=C\C(=S)Cl >> CC(N)(Cl)C=C=S  12.2 ± 0.5
C/C(N)=C\C(=S)Cl >> CC(=N)CC(=S)Cl  6.3 ± 0.5
C/C(N)=C\C(=S)Cl >> CC(=N)/C=C(/S)Cl  11.8 ± 0.5
C/C(N)=C\C(=S)Cl >> NC1C=C(Cl)SC1  1.4 ± 0.5
C#CC(F)=S.CC(CS)SCl >> C#C[C@](F)(S)SC[C@@H](C)SCl  -11.6 ± 0.8
C#CC(F)=S.CC(CS)SCl >> C=C=C(F)[S-].CC1CS[S+]1Cl  30.9 ± 2.1
C#CC(F)=S.CC(CS)SCl >> C#C[C-](F)[SH+]SCC(C)SCl  28.9 ± 0.8
C#CC(F)=S.CC(CS)SCl >> C=C(SCC(C)SCl)C(F)=S  -41.0 ± 0.8
C#CC(F)=S.CC(CS)SCl >> FC(S)=C=CCC(CS)SCl  -16.0 ± 0.8
C=CC(=C)C(C)(C)F >> CC(C)(F)C1=CCC1  6.7 ± 0.6
C=CC(=C)C(C)(C)F >> C=CC(=C)C(=C)C.F  14.1 ± 0.6
C=C[C@H]1C(=O)NC(=O)[C@H]1P(C)C >> C=C[C@H]1C(=O)N=C(O)[C@H]1P(C)C  16.8 ± 0.8
C=C[C@H]1C(=O)NC(=O)[C@H]1P(C)C >> C=CC1=C(O)NC(=O)C1P(C)C  15.2 ± 0.8
C=C[C@H]1C(=O)NC(=O)[C@H]1P(C)C >> C=CC(C(N)=O)C(=C=O)P(C)C  27.3 ± 0.8
C=C[C@H]1C(=O)NC(=O)[C@H]1P(C)C >> C=CC(CP(C)C)C(=O)N=C=O  19.4 ± 0.8
COC[C@H]1C(=O)NC(=O)[C@@H]1S(C)(=O)=O >> COCC1C(=O)NC(O)=C1S(C)(=O)=O  12.1 ± 1.0
C=CCBN.CN1CBCC1 >> CN1CCB(CCCBN)C1  -31.1 ± 0.8
COC(=O)[C@H]1C(=O)NC(=O)[C@H]1N >> COC(=O)[C@H]1C(O)=NC(=O)[C@H]1N  16.6 ± 0.8
COC(=O)[C@H]1C(=O)NC(=O)[C@H]1N >> COC(=O)[C@H]1C(=O)N=C(O)[C@H]1N  16.6 ± 0.8
COC(=O)[C@H]1C(=O)NC(=O)[C@H]1N >> CO/C(O)=C1/C(=O)NC(=O)C1N  10.1 ± 0.8
COC(=O)[C@H]1C(=O)NC(=O)[C@H]1N >> COC(=O)/C=C(\O)NC(=O)C=N  24.5 ± 0.8
COC(=O)[C@H]1C(=O)NC(=O)[C@H]1N >> COC(=O)C1C(=O)NC(O)=C1N  22.7 ± 0.8
O=C1NC(=O)[C@H](c2ccco2)[C@H]1B(O)O >> O=C1N=C(O)[C@H](B(O)O)[C@H]1c1ccco1  19.3 ± 1.1
O=C1NC(=O)[C@H](c2ccco2)[C@H]1B(O)O >> O=C1N=C2O[C@H]3C=CO[C@H]3[C@@H]2[C@H]1B(O)O  33.5 ± 1.1
CC(C)(CCO)C(N)O >> CC(C)(C=O)CCO.N  7.3 ± 0.6
CC(C)(CCO)C(N)O >> C=CC(C)(C)C(N)O.O  9.6 ± 0.6
CC(C)(CCO)C(N)O >> CC(C)CCO.NC=O  -0.2 ± 0.6
CC(C)(CCO)C(N)O >> CC(C)=CCO.[NH3+][CH-]O  88.4 ± 0.7
CC(C)(CCO)C(N)O >> C=O.CC(C)(C)C(N)O  16.6 ± 0.6
CC(C)(CCO)C(N)O >> CC(C)(N)C(O)CCO  -0.8 ± 0.6
CC/C(=C(\C)N)C(C)OC >> C/C=C(/CC)C(C)=N.CO  14.1 ± 0.7
[C-]#[N+]NC=O >> O=CN1C=N1  20.6 ± 0.3
[C-]#[N+]NC=O >> [C-]#[N+]N=C=O.[H][H]  31.6 ± 0.3
[C-]#[N+]NC=O >> [C-]#[N+]C(N)=O  -39.5 ± 0.3
NCC(N)(C[SiH3])NN >> C=C(N)CN.NN[SiH3]  9.5 ± 0.6
NCC(N)(C[SiH3])NN >> N.NC/C(C[SiH3])=N/N  5.7 ± 0.6
NCC(N)(C[SiH3])NN >> N.NC/C(C[SiH3])=N\N  6.5 ± 0.6
NCC(N)(C[SiH3])NN >> N=C(CN)C[SiH3].NN  17.4 ± 0.6